Computed reactions, easiest found (electronic energies, gas phase; reactants and products apart; closed-shell steps only)

BC(=C)SN=C.CCSBr

| product | reaction energy (kcal/mol) | barrier (kcal/mol) |
|---|---|---|
| BC(=C)SNCC(C)SBr | -20.4 ± 0.7 | 81.4 ± 0.7 |

---

[CH2+]/C=C\CC1CC1

| product | reaction energy (kcal/mol) | barrier (kcal/mol) |
|---|---|---|
| C=CC1C[CH+]CC1 | -13.2 ± 0.3 | 5.0 ± 0.3 |

---

Oc1cc(C(F)(F)F)ccn1

| product | reaction energy (kcal/mol) | barrier (kcal/mol) |
|---|---|---|
| O=c1cc(C(F)(F)F)cc[nH]1 | +0.5 ± 0.8 | 38.4 ± 0.8 |
| O=C1CC(C(F)(F)F)=CC=N1 | +24.2 ± 0.8 | 75.3 ± 0.8 |
| O=C1C=C(C(F)(F)F)CC=N1 | +23.2 ± 0.8 | 103.7 ± 0.8 |

---

COOC(O)O

| product | reaction energy (kcal/mol) | barrier (kcal/mol) |
|---|---|---|
| COO.O=CO | +3.5 ± 0.3 | 38.4 ± 0.2 |
| COOC=O.O | +3.0 ± 0.2 | 43.0 ± 0.3 |
| C=O.OC(O)O | -45.9 ± 0.2 | 67.9 ± 0.3 |